Calculated reactions (gas phase, no zero-point energy; ±2 kJ/mol)

**O=C1CC=C(O)CN1**

| product | barrier (kJ/mol) | kind |
|---|---|---|
| OC1=CCC(O)=NC1 | 185 | [1,3] hydrogen shift |
| O=C1CCC(=O)NC1 | 262 | [1,3] hydrogen shift |
| OC1=CC=C(O)NC1 | 290 | [1,3] hydrogen shift |
| O=C1CCC2(O)CN12 | 339 |  |
| N=C/C(O)=C\CC=O | 382 |  |
| OC1=CCC(O)=[NH+][CH-]1 | 390 | [1,4] hydrogen shift |
| CNC(=O)CC=C=O | 393 |  |

**BrC#CSCC1CP1**

| product | barrier (kJ/mol) | kind |
|---|---|---|
| C=CCPC(Br)=C=S | 129 |  |
| C=C1CP1.S=C=CBr | 193 |  |
| C=CPCC(Br)=C=S | 268 |  |